[R]CC#N with hydrazine (addition): calculated barriers against R (gas phase, no zero-point energy; relative to separate molecules; closed-shell steps only; lowest routes found; machine-learned potential)

R = 4-methylphenyl: Cc1ccc(CC#N)cc1.NN → Cc1ccc(CC(=N)NN)cc1

| R | barrier (kJ/mol) | reaction energy (kJ/mol) |
|---|---|---|
| acetoxy | 213 ± 3 | -85 ± 3 |
| 4-methylphenyl | 221 ± 4 | -71 ± 4 |
| propynyl | 199 ± 2 | -80 ± 2 |
| ethynyl | 196 ± 2 | -82 ± 2 |
| phenyl | 234 ± 3 | -71 ± 3 |
| chloro | 187 ± 2 | -86 ± 2 |